Lowest calculated barriers found (gas phase, no zero-point energy; reactants and products apart; closed-shell steps only; machine-learned potential)

CC(=O)C[C@@H]1CC[C@@H](C(C)C)C1=O

| product | barrier (kcal/mol) | reaction energy (kcal/mol) | kind |
|---|---|---|---|
| CC(C)[C@@H]1CCC2=C1O[C@@](C)(O)C2 | 46.0 ± 0.6 | +12.4 ± 0.5 |  |

CC(S)NSC(=S)CO

| product | barrier (kcal/mol) | reaction energy (kcal/mol) | kind |
|---|---|---|---|
| C[C@@H]1NS[C@](S)(CO)S1 | 27.3 ± 0.7 | -8.5 ± 0.6 |  |
| CC([S-])[NH2+]SC(=S)CO | 39.4 ± 0.6 | +29.5 ± 0.6 | [1,3] hydrogen shift |
| C/C=N/SC(=S)CO.S | 56.2 ± 0.6 | +14.8 ± 0.6 | loss of hydrogen sulfide |

FC1CNSC1.N=NC1=NS1

| product | barrier (kcal/mol) | reaction energy (kcal/mol) | kind |
|---|---|---|---|
| N=NC(=S)N[C@@H]1NSC[C@H]1F | 22.6 ± 0.8 | -57.8 ± 0.8 |  |

C=C1N=CCC1(C=N)PC

| product | barrier (kcal/mol) | reaction energy (kcal/mol) | kind |
|---|---|---|---|
| C=P.CC1=C(C=N)CC=N1 | 41.5 ± 0.7 | +23.2 ± 0.7 |  |
| C=C1N=CC[C@@]12[C@@H](N)P2C | 46.5 ± 2.2 | +4.3 ± 0.7 |  |
| CP1[C@]2(C)N=CC[C@]12C=N | 51.1 ± 2.1 | -3.0 ± 0.7 |  |

C=COCN(C)C=N

| product | barrier (kcal/mol) | reaction energy (kcal/mol) | kind |
|---|---|---|---|
| CN(C=N)CCC=O | 50.5 ± 0.6 | -12.7 ± 0.6 | [1,3] shift of a group |
| C=C=O.CN(C)C=N | 66.8 ± 2.1 | +8.8 ± 0.6 | loss of ketene |
| C#N.C=COCNC | 70.4 ± 0.6 | +16.4 ± 0.6 | loss of hydrogen cyanide |

OC1CC=C=C(Br)C1

| product | barrier (kcal/mol) | reaction energy (kcal/mol) | kind |
|---|---|---|---|
| C=CC#CBr.C=CO | 49.3 ± 0.6 | +22.1 ± 0.6 | retro-[4+2] cycloaddition |
| BrC1=C=CC=CC1.O | 68.6 ± 0.6 | +12.0 ± 0.6 | loss of water |
| CC(Br)=C=CCC=O | 83.1 ± 0.6 | -17.5 ± 0.6 |  |
| CC=C=C(Br)CC=O | 84.3 ± 0.6 | -16.7 ± 0.6 |  |

CCC(N)CF.[C-]#[N+]/N=C(\C)Cl

| product | barrier (kcal/mol) | reaction energy (kcal/mol) | kind |
|---|---|---|---|
| CCC(CF)N/C=N\N=C(/C)Cl | 58.1 ± 0.8 | -40.2 ± 0.8 | addition |

CC(C)C(Br)(N=O)[SiH](C)C

| product | barrier (kcal/mol) | reaction energy (kcal/mol) | kind |
|---|---|---|---|
| CC(C)/C(Br)=N\O[SiH](C)C | 32.4 ± 0.8 | -35.6 ± 0.7 | [1,3] shift of a group |
| CC(C)/C(Br)=N/O[SiH](C)C | 32.4 ± 0.9 | -38.5 ± 0.7 | [1,3] shift of a group |
| C=CC.C[SiH](C)/C(Br)=N\O | 47.6 ± 0.7 | +13.7 ± 0.7 | loss of propene |
| CC(C)=C(Br)[SiH](C)C.N=O | 48.2 ± 0.7 | +26.1 ± 0.7 |  |
| CC(C)C1(Br)[NH+]([O-])[Si]1(C)C | 49.2 ± 0.7 | +22.8 ± 0.7 |  |

C1N2OP12.N=NCC(=O)F

| product | barrier (kcal/mol) | reaction energy (kcal/mol) | kind |
|---|---|---|---|
| O=C(F)C[N-]NC[N+]1=PO1 | 42.2 ± 2.1 | +6.5 ± 2.1 |  |

C[C@@H]1C(=C=C=O)O[SiH2]S[C@H]1O

| product | barrier (kcal/mol) | reaction energy (kcal/mol) | kind |
|---|---|---|---|
| CC(C=O)/C(C=C=O)=[O+]\[SiH2][S-] | 29.2 ± 0.8 | +8.9 ± 0.8 |  |
| CC(C=O)C(=C=C=O)O[SiH2]S | 45.2 ± 0.8 | +2.1 ± 0.8 |  |
| C[C@@H]1C(=O)C#CO[SiH2]S[C@H]1O | 55.8 ± 0.8 | +18.8 ± 0.8 | [1,5] shift of a group |
| C[C@H](C#CC=O)[C@H](O)S[SiH]=O | 60.5 ± 0.8 | +18.7 ± 0.8 |  |
| CC1=C(C#CO)O[SiH2]SC1O | 76.5 ± 0.8 | +22.1 ± 0.8 | [1,5] hydrogen shift |
| C[C@@H]1[C@@H]2C#CO[Si@H](O2)S[C@H]1O | 79.5 ± 0.8 | +65.4 ± 0.8 |  |

CC#CC1CCCC1=O

| product | barrier (kcal/mol) | reaction energy (kcal/mol) | kind |
|---|---|---|---|
| C=C=C1[C@@H]2CCC[C@]12O | 60.5 ± 0.4 | +31.0 ± 0.4 |  |
| Cc1cc2c(o1)CCC2 | 67.1 ± 0.4 | -21.3 ± 0.4 |  |
| CC1=C=C2CCCC2O1 | 69.0 ± 0.4 | +38.1 ± 0.4 |  |
| CC=C=CCCC=C=O | 72.0 ± 2.0 | +23.1 ± 0.4 |  |
| CC#CC1=C(O)CCC1 | 72.7 ± 0.4 | +2.7 ± 0.4 | [1,3] hydrogen shift |
| CC#CC1CCC=C1O | 76.6 ± 0.4 | +9.7 ± 0.4 | [1,3] hydrogen shift |
| CC#CC(=C=O)CCC | 79.5 ± 0.4 | +18.8 ± 0.4 |  |
| C=C=C=CCCCC=O | 81.7 ± 0.4 | +31.8 ± 0.4 |  |
| C=CC/C(O)=C\C#CC | 84.6 ± 2.0 | +23.0 ± 0.4 |  |

C=CCCC(C)(F)CC

| product | barrier (kcal/mol) | reaction energy (kcal/mol) | kind |
|---|---|---|---|
| C=CC/C=C(\C)CC.F | 57.3 ± 0.6 | +17.2 ± 0.6 | loss of hydrogen fluoride |
| C=CCC/C(C)=C/C.F | 59.2 ± 0.6 | +16.6 ± 0.6 | loss of hydrogen fluoride |
| CCC(C)(F)C1CCC1 | 81.6 ± 2.1 | +2.0 ± 0.6 |  |
| C[C@@H]1CC[C@](C)(F)[C@@H]1C | 87.9 ± 0.7 | -17.8 ± 0.6 |  |
| CC[C@@]1(F)CC[C@@H](C)C1 | 92.4 ± 0.7 | -17.7 ± 0.6 |  |
| C[C@@H]1CCCC[C@@]1(C)F | 99.7 ± 0.7 | -22.7 ± 0.6 |  |
| CC1(F)CCCCCC1 | 105.0 ± 0.6 | -16.1 ± 0.6 |  |
| CCC1(F)CCCCC1 | 108.6 ± 0.7 | -21.8 ± 0.6 |  |